Isomers, calculated energies in eV (gas phase, electronic energies; best shapes found; machine-learned potential)

isomer,energy
NC1CCC(S)=C1Br,0.00
CCC(N)C(Br)=C=S,0.99 ± 0.02
C[C@H]1[C@@H](N)[C@@]1(Br)C=S,1.30 ± 0.02
CCC1[NH2+]C([S-])=C1Br,1.62 ± 0.02

isomer,energy
Fc1ccc([C@H]2C[C@@H]2Br)cc1,0.00
C=C(Br)/C=C1/C=CC(F)=CC1,0.88 ± 0.03
FC12C=CC(=CC(Br)C1)C=C2,2.12 ± 0.03
F[C@@H]1C=C[C@@]2(C=C1)[C@H]1C[C@]12Br,2.26 ± 0.03

isomer,energy
C=C/C(=C/ON)CC(=C)F,0.00
C=C(F)CC1=CCC1ON,0.37 ± 0.03
C[C@]1(F)C[C@@]12C=C[C@@H]2ON,0.83 ± 0.03

isomer,energy
CCC(C)(C)P(O)N=C=O,0.00
CCC1(C)CC(O)=NP1O,0.18 ± 0.03
CCC(C)(C)C(=O)/N=P/O,0.45 ± 0.03

isomer,energy
CCC(N)C(N)=O,0.00
CCC(N)C(=N)O,0.56 ± 0.02
CC/C(N)=C(/N)O,1.04 ± 0.02
CC[C@H]1N[C@@]1(N)O,1.51 ± 0.02

isomer,energy
C=CCCC(=C)CN,0.00
C=CC[C@H]1C[C@@H]1CN,0.28 ± 0.02
C1CNC[C@H]2C[C@@H]2C1,0.29 ± 0.02

isomer,energy
C=C(/C=N/C(=O)CC)CC=O,0.00
C=C(/C=N\C(=O)CC)CC=O,0.11 ± 0.03
C=C=CN(OC=C)C(=O)CC,2.85 ± 0.03
C#CCO/C(CC)=N/OC=C,3.47 ± 0.03

isomer,energy
COC(C)N,0.00
CNCCO,0.16 ± 0.02
COCCN,0.34 ± 0.02

isomer,energy
CCC/C=C(\C)N=C=O,0.00
CCCc1[nH+][c-]oc1C,1.11 ± 0.03
CCC/C=C(\C)OC#N,1.15 ± 0.03

isomer,energy
CSCC(N)F,0.00
CNC(F)CS,0.26 ± 0.02
CSC(N)CF,0.42 ± 0.02
CS[CH-]C([NH3+])F,2.86 ± 0.02